[1,2] shift of a group, calculated (gas phase, electronic energies; closed-shell steps only)

(barrier; kJ/mol)
CC(C)(S)OC=N → C[C-](C)[SH+]OC=N: 248 ± 2
BC(N)(P)C#CO → NC([BH2-]P)=C=C=[OH+]: 12 ± 2
CC(=N)SN=O → CC(=N)[N+]([O-])=S: 206 ± 2
C=CB(C)C(C)=N → C=CB(C)N[C]C: 96 ± 2
C/N=C1\CNO[C@@H](C)[C@H]1C → C/N=C1\C[NH+]([O-])C(C)C1C: 257 ± 9
CC(C)C1(C)SNNC1(C)C → CC(C)C1(C)[NH+]([S-])NC1(C)C: 229 ± 9
CC1CCNSC1=O → CC1CC[NH+]([S-])C1=O: 125 ± 2
C=C1SNCCC1C → C=C1C(C)CC[NH+]1[S-]: 284 ± 9
CC(Cl)C#CC#N → [C-]#[N+]C#CC(C)Cl: 276 ± 2